Loss of propene: 5 computed examples (gas phase, no zero-point energy; products apart; closed-shell steps only; ±0.6 kcal/mol)

(barrier, reaction energy; kcal/mol)
CCC(CF)(CCl)C(C)C | C=CC.CCC(CF)CCl | 111 | 21
C=C(CO)CC(SC)C(C)C | C=C(CO)CCSC.C=CC | 111 | 24
C=NC([SiH3])CCC | C/N=C/[SiH3].C=CC | 55 | 24
CCCNB(C)CC | C=CC.CCB(C)N | 95 | 17
CC(C)C(=S)C(N)F | C=CC.NC(F)C=S | 65 | 29